Calculated reactions, lowest barriers found (gas phase, electronic energies; relative to the pair in contact; products in contact; closed-shell steps only; ±2 kJ/mol)

From NCCc1ccccc1.[Cl-]
1. C1=CC2NCCC2=C[CH-]1.Cl; ΔE = 329 kJ/mol, Ea = 341 kJ/mol

From C=[NH2+].COCN
1. C=N.COC[NH3+]; ΔE = 5 kJ/mol, Ea = 16 kJ/mol

From C[Si](C)(C)CN.[OH-]
1. O.[CH2-][Si](C)(C)CN; ΔE = 16 kJ/mol, Ea = 33 kJ/mol
2. C[Si](C)(C)[CH-]N.O; ΔE = 30 kJ/mol, Ea = 38 kJ/mol

From CC(=O)O/C=C/C=O.[Cl-]
1. CC(=O)Cl.O=C/C=C/[O-]; ΔE = 57 kJ/mol, Ea = 64 kJ/mol
2. CC(=O)[O-].O=C/C=C/Cl; ΔE = 29 kJ/mol, Ea = 104 kJ/mol